Lowest calculated barriers found (gas phase, electronic energies; products apart; closed-shell steps only; ±4 kJ/mol)

**COC(CC(F)F)(OC)c1cccs1**
* C=O.CO/C(CC(F)F)=C1/CC=CS1, barrier 259 kJ/mol, energy change 134 kJ/mol
* COC(/C=C/F)(OC)c1cccs1.F, barrier 291 kJ/mol, energy change 101 kJ/mol
* COC1(OC)[C@@H](C(F)F)[C@]12C=CCS2, barrier 346 kJ/mol, energy change 118 kJ/mol
* COC(=CC(F)F)OC.c1ccsc1, barrier 348 kJ/mol, energy change 91 kJ/mol